Calculated reactions, lowest barriers found (electronic energies, gas phase; relative to the pair in contact; products in contact; ±1.3 kJ/mol)

{"reactant": "C#CN.[Cl-]", "reactions_kj_mol": [{"product": "C=C=N.[Cl-]", "reaction_energy": -24, "barrier": 148, "type": "hydrogen shift, carried by another molecule"}, {"product": "NCl.[C-]#C", "reaction_energy": 306, "barrier": 341, "type": "substitution at nitrogen"}]}